Loss of methanethiol, calculated (gas phase, no zero-point energy; products apart; closed-shell steps only; from a machine-learned potential)

(barrier, reaction energy; kJ/mol)
C/C(SN)=C(\O)CS → CC(=C=O)SN.CS: 385 ± 2, +81 ± 2
CC[C@@H](ON)[C@@H](C)CSC → C=C(C)C(CC)ON.CS: 322 ± 3, +87 ± 3
CCSC(C)(C)SC → C=C(C)SCC.CS: 268 ± 9, +96 ± 2
C=C([SiH3])SC → C=C=[SiH2].CS: 326 ± 1, +216 ± 2
CSC(O)C(C)(C)O → CC(C)(O)C=O.CS: 205 ± 2, +62 ± 2